Computed reactions, easiest found (gas phase, no zero-point energy; relative to separate molecules; products apart, ions in contact; closed-shell steps only; machine-learned potential, ±3 kJ/mol)

{
  "reactant": "CN(C)C.O=S(=O)(Cl)Cc1cccs1",
  "reactions_kj_mol": [
    {
      "product": "CN(C)CS(=O)(O)(Cl)Cc1cccs1",
      "reaction_energy": 132,
      "barrier": 352,
      "type": "addition"
    }
  ]
}

---

{
  "reactant": "CN(C)C.CS(=O)(=O)Cl",
  "reactions_kj_mol": [
    {
      "product": "C=S(=O)=O.C[NH+](C)C.[Cl-]",
      "reaction_energy": 50,
      "barrier": 209,
      "type": "loss of chloride"
    }
  ]
}

---

{
  "reactant": "CP(C)C.O=S(=O)(Cl)CB(O)O",
  "reactions_kj_mol": [
    {
      "product": "CP(C)CB(O)O.CS(=O)(=O)Cl",
      "reaction_energy": 20,
      "barrier": 295
    },
    {
      "product": "CP(C)CS(=O)(=O)CB(O)O.Cl",
      "reaction_energy": -21,
      "barrier": 334
    }
  ]
}

---

{
  "reactant": "CP(C)C.O=S(=O)(Cl)CCCO",
  "reactions_kj_mol": [
    {
      "product": "CP(C)CS(=O)(O)(Cl)CCCO",
      "reaction_energy": 184,
      "barrier": 330,
      "type": "addition"
    }
  ]
}

---

{
  "reactant": "CP(C)C.CSCS(=O)(=O)Cl",
  "reactions_kj_mol": [
    {
      "product": "CSCS(=O)(O)(Cl)CP(C)C",
      "reaction_energy": 187,
      "barrier": 331,
      "type": "addition"
    }
  ]
}

---

{
  "reactant": "CP(C)C.N#CCS(=O)(=O)Cl",
  "reactions_kj_mol": [
    {
      "product": "CP(C)CS(=O)(O)(Cl)CC#N",
      "reaction_energy": 120,
      "barrier": 328,
      "type": "addition"
    }
  ]
}

---

{
  "reactant": "C=CO.O=S(=O)(Cl)C[SiH3]",
  "reactions_kj_mol": [
    {
      "product": "C=CO[SiH2]CS(=O)(=O)Cl.[H][H]",
      "reaction_energy": -69,
      "barrier": 162
    },
    {
      "product": "CC(O)OS(=O)(Cl)=C[SiH3]",
      "reaction_energy": 60,
      "barrier": 176,
      "type": "addition"
    },
    {
      "product": "O=CCS(=O)(=[OH+])C[SiH3].[Cl-]",
      "reaction_energy": 76,
      "barrier": 192
    },
    {
      "product": "O=S1(Cl)(C[SiH3])OCC1O",
      "reaction_energy": 102,
      "barrier": 275,
      "type": "[2+2] cycloaddition"
    }
  ]
}

---

{
  "reactant": "C=CO.O=S(=O)(Cl)Cc1ccc(Cl)cc1",
  "reactions_kj_mol": [
    {
      "product": "O=S(=O)(Cl)CC1=C[C@@H]2C[C@H](O)[C@H]1C=C2Cl",
      "reaction_energy": 2,
      "barrier": 159,
      "type": "[4+2] cycloaddition"
    }
  ]
}